Computed reactions and barriers (gas phase, no zero-point energy; relative to the pair in contact; products in contact; ±0.6 kcal/mol)

reactant: C/N=C\C#[C:1]C.C[S-:2]
product: C[N-]C=C=[C:1](C)[S:2]C
bonds: formed C1-S2
barrier: 11 kcal/mol
reaction energy: -4 kcal/mol

reactant: CC#[C:1]/C=N\C.C[S-:2]
product: C/[C-]=[C:1](/C=N\C)[S:2]C
bonds: formed C1-S2
barrier: 14 kcal/mol
reaction energy: 10 kcal/mol

reactant: C/N=C\C#C[CH3:1].C[S-:2]
product: C[N-]C=C=C=[CH2:1].C[SH:2]
bonds: broken C1-H3; formed H3-S2
barrier: 15 kcal/mol
reaction energy: 11 kcal/mol

reactant: CC#C/C=N\[CH3:1].C[S-:2]
product: C[C-]=C=CN=[CH2:1].C[SH:2]
bonds: broken C1-H3; formed H3-S2
barrier: 23 kcal/mol
reaction energy: 19 kcal/mol

reactant: C/N=C\C#[C:1][CH3:2].C[S-:3]
product: C/N=C\C#[C-:1].C[S:3][CH3:2]
bonds: broken C1-C2; formed C2-S3
barrier: 46 kcal/mol
reaction energy: 16 kcal/mol


reactant: C=N[CH2:1][O:2]C(F)(F)F.C[S-:3]
product: C=N[CH2:1][S:3]C.FC(F)(F)[O-:2]
bonds: broken C1-O2; formed C1-S3
barrier: 12 kcal/mol
reaction energy: -34 kcal/mol


reactant: C=C[CH2:1]/C=N/C.C[S-:2]
product: C=C/[CH:1]=C/[N-]C.C[SH:2]
bonds: broken C1-H3; formed H3-S2
barrier: 14 kcal/mol
reaction energy: 9 kcal/mol

reactant: C=C[CH2:1]/C=N/C.C[S-:2]
product: C=C/[CH:1]=C\[N-]C.C[SH:2]
bonds: broken C1-H3; formed H3-S2
barrier: 15 kcal/mol
reaction energy: 10 kcal/mol

reactant: C=[CH:2][CH2:1]/C=N/C.C[S-:3]
product: C=[CH:2][S:3]C.C[N-]C=[CH2:1]
bonds: broken C1-C2; formed C2-S3
barrier: 45 kcal/mol
reaction energy: 24 kcal/mol


reactant: C/N=[CH:1]/[N+:2](=O)[O-].C[S-:3]
product: C/N=[CH:1]/[S:3]C.O=[N:2][O-]
bonds: broken C1-N2; formed C1-S3
barrier: 7 kcal/mol
reaction energy: -20 kcal/mol

reactant: C/N=[CH:1]/[N+](=O)[O-].C[S-:2]
product: CN=[C:1]=[N+]([O-])[O-].C[SH:2]
bonds: broken C1-H3; formed H3-S2
barrier: 13 kcal/mol
reaction energy: 13 kcal/mol

reactant: C[S-:2].O=[N+]([O-])/C=N/[CH3:1]
product: C[SH:2].[O-][N+]([O-])=CN=[CH2:1]
bonds: broken C1-H3; formed H3-S2
barrier: 14 kcal/mol
reaction energy: -1 kcal/mol

reactant: C/N=C/[N+:1](=O)[O-:2].C[S-:3]
product: C/N=C/[N:1]=O.C[S:3][O-:2]
bonds: broken N1-O2; formed O2-S3
barrier: 30 kcal/mol
reaction energy: 5 kcal/mol

reactant: C[S-:5].O=[N+:4]([O-])/[CH:1]=[N:2]/[CH3:3]
product: C[S:5][CH3:3].O=[N:4][O-].[CH:1]#[N:2]
bonds: broken C1-N4, N2-C3; formed C3-S5
barrier: 34 kcal/mol
reaction energy: -23 kcal/mol


reactant: C/N=[CH:1]\[Br:2].C[S-:3]
product: C[N+]#[C-:1].C[SH:3].[Br-:2]
bonds: broken C1-Br2, C1-H4; formed H4-S3
barrier: 4 kcal/mol
reaction energy: -24 kcal/mol

reactant: C/N=[CH:1]\[Br:2].C[S-:3]
product: C/N=[CH:1]/[S:3]C.[Br-:2]
bonds: broken C1-Br2; formed C1-S3
barrier: 15 kcal/mol
reaction energy: -41 kcal/mol

reactant: C[S-:5].[CH:1](=[N:2]/[CH3:3])/[Br:4]
product: C[S:5][CH3:3].[Br-:4].[CH:1]#[N:2]
bonds: broken C1-Br4, N2-C3; formed C3-S5
barrier: 24 kcal/mol
reaction energy: -45 kcal/mol


reactant: C=[N:1]CCCl.C=[NH2+:2]
product: C=[NH+:1]CCCl.C=[NH:2]
bonds: broken N2-H3; formed N1-H3
barrier: 0 kcal/mol
reaction energy: -2 kcal/mol


reactant: C=[N:1]COc1ccccc1.C=[NH2+:2]
product: C=[NH+:1]COc1ccccc1.C=[NH:2]
bonds: broken N2-H3; formed N1-H3
barrier: 4 kcal/mol
reaction energy: 3 kcal/mol


reactant: C=[N:1]Cc1ccc(F)cc1.C=[NH2+:2]
product: C=[NH+:1]Cc1ccc(F)cc1.C=[NH:2]
bonds: broken N2-H3; formed N1-H3
barrier: 1 kcal/mol
reaction energy: -3 kcal/mol